Calculated reactions, lowest barriers found (gas phase, electronic energies; products apart; closed-shell steps only)

**C/C=C(/N)NC**
1. C/C=C(/[NH-])[NH2+]C; ΔE 40 ± 1 kcal/mol   barrier 51 ± 1 kcal/mol  ([1,3] hydrogen shift)
2. C/C=C(/[NH3+])[N-]C; ΔE 44 ± 1 kcal/mol   barrier 52 ± 1 kcal/mol  ([1,3] hydrogen shift)

---

**OC1COC1(O)O**
1. O=C(O)C(O)CO; ΔE -23 ± 1 kcal/mol   barrier 33 ± 1 kcal/mol
2. O.O=C1OCC1O; ΔE 2 ± 1 kcal/mol   barrier 43 ± 1 kcal/mol  (loss of water)
3. C=CO.O=C(O)O; ΔE -14 ± 1 kcal/mol   barrier 57 ± 1 kcal/mol  (retro-[2+2] cycloaddition)
4. O=C(O)OC[CH-][OH2+]; ΔE 45 ± 1 kcal/mol   barrier 58 ± 1 kcal/mol

---

**CC(=C=O)OOCC(C)C**
1. CC(=O)C=O.CC(C)C=O; ΔE -67 ± 1 kcal/mol   barrier 3 ± 1 kcal/mol
2. CC(=O)C(=O)OCC(C)C; ΔE -95 ± 1 kcal/mol   barrier 6 ± 2 kcal/mol  ([1,3] shift of a group)

---

**C=COC(Cl)(Cl)[C@@H](Cl)[C@@H](C)S**
1. C=CO/C(Cl)=C(\Cl)C(C)S.Cl; ΔE 14 ± 1 kcal/mol   barrier 45 ± 1 kcal/mol  (loss of hydrogen chloride)
2. CC(S)C(Cl)=C(Cl)Cl.CC=O; ΔE 6 ± 1 kcal/mol   barrier 53 ± 1 kcal/mol  (loss of acetaldehyde)
3. C=COC(Cl)(Cl)/C=C(\C)S.Cl; ΔE 15 ± 1 kcal/mol   barrier 68 ± 1 kcal/mol  (loss of hydrogen chloride)
4. C=CO.CC(S)C(Cl)=C(Cl)Cl; ΔE 15 ± 1 kcal/mol   barrier 70 ± 1 kcal/mol
5. C=COC(Cl)(Cl)/C(Cl)=C\C.S; ΔE 24 ± 1 kcal/mol   barrier 76 ± 1 kcal/mol  (loss of hydrogen sulfide)
6. C=COC(Cl)(Cl)CCl.CC=S; ΔE 22 ± 1 kcal/mol   barrier 82 ± 1 kcal/mol

---

**CON(CCN)CCN**
1. CO.NC/C=N/CCN; ΔE -21 ± 1 kcal/mol   barrier 56 ± 1 kcal/mol  (loss of methanol)
2. CO.NC/C=N\CCN; ΔE -16 ± 1 kcal/mol   barrier 64 ± 1 kcal/mol  (loss of methanol)
3. C=N.C=O.CNCCN; ΔE 4 ± 1 kcal/mol   barrier 69 ± 1 kcal/mol
4. CNCCN(O)CCN; ΔE -2 ± 1 kcal/mol   barrier 79 ± 1 kcal/mol
5. NCCN(CO)CCN; ΔE -37 ± 1 kcal/mol   barrier 86 ± 2 kcal/mol

---

**CN1O[C@@]2(F)C[C@@H]12**
1. C/N=C\CC(=O)F; ΔE -83 ± 1 kcal/mol   barrier 28 ± 1 kcal/mol